[1,4] hydrogen shift, calculated (gas phase, electronic energies; closed-shell steps only)

(reaction energy; kJ/mol)
[O-]/C=C\C(F)F | O/C=C\[C-](F)F | 181 ± 2
[O-]/C=C\CCO | O/C=C\[CH-]CO | 150 ± 1
COC/C=C\[O-] | CO[CH-]/C=C\O | 171 ± 1
C/C(N)=C1\CCS1 | CC(=N)[C-]1CC[SH+]1 | 214 ± 2
N=NC1=COCN1 | [NH2+]=NC1=COC[N-]1 | 54 ± 9
CN1CC/C1=C(\O)Cl | C[N+]1=CC[C-]1C(O)Cl | 113 ± 2